Lowest calculated barriers found (gas phase, no zero-point energy; relative to separate molecules; products apart, ions in contact; closed-shell steps only; machine-learned potential)

From C[C@H](O)[C@H](O)[C@@H](O)C#CF
  CC(O)C=O.OC=C=CF   ΔE = -1.4 ± 0.7 kcal/mol; Ea = 52.4 ± 0.7 kcal/mol
  C[C@@]1(O)/C(=C/F)[C@H](O)[C@H]1O   ΔE = -27.4 ± 0.7 kcal/mol; Ea = 53.3 ± 2.1 kcal/mol
  C[C@@H]1OC(F)=C[C@H](O)[C@H]1O   ΔE = -52.0 ± 0.7 kcal/mol; Ea = 70.0 ± 0.7 kcal/mol
  CC(O)/C(O)=C\C#CF.O   ΔE = 3.6 ± 0.7 kcal/mol; Ea = 77.8 ± 0.7 kcal/mol  (loss of water)


From CS[SiH2]Cl
  C1[SiH2]S1.Cl   ΔE = 51.4 ± 0.3 kcal/mol; Ea = 70.8 ± 0.3 kcal/mol  (loss of hydrogen chloride)
  C=S.[SiH3]Cl   ΔE = 50.9 ± 0.3 kcal/mol; Ea = 72.5 ± 0.3 kcal/mol
  Cl[SiH]1CS1.[H][H]   ΔE = 32.5 ± 0.3 kcal/mol; Ea = 77.4 ± 0.3 kcal/mol  (loss of hydrogen)
  C.S=[SiH]Cl   ΔE = 11.0 ± 0.3 kcal/mol; Ea = 79.4 ± 0.4 kcal/mol  (loss of methane)
  C[SiH2]SCl   ΔE = 30.9 ± 0.3 kcal/mol; Ea = 84.1 ± 0.3 kcal/mol
  C[SiH](S)Cl   ΔE = -15.2 ± 0.3 kcal/mol; Ea = 92.7 ± 2.0 kcal/mol


From C=C[Si@H](C)[C@@H](C)CS
  C[C@H]1CS[C@H](C)[Si@@H]1C   ΔE = -18.8 ± 0.6 kcal/mol; Ea = 50.6 ± 0.6 kcal/mol
  C[C@H]1CS[C@@H](C)[Si@@H]1C   ΔE = -19.1 ± 0.6 kcal/mol; Ea = 51.8 ± 0.6 kcal/mol
  C[C@H]1CSCC[Si@@H]1C   ΔE = -20.6 ± 0.6 kcal/mol; Ea = 56.4 ± 2.1 kcal/mol
  C=C[SiH](C)C(=C)C.S   ΔE = 18.3 ± 0.6 kcal/mol; Ea = 67.8 ± 0.6 kcal/mol  (loss of hydrogen sulfide)
  C=C[SiH](C)CC.C=S   ΔE = 26.4 ± 0.6 kcal/mol; Ea = 78.2 ± 0.6 kcal/mol
  C[C@H]1[C@H](S)[C@@H](C)[Si@@H]1C   ΔE = -3.1 ± 0.6 kcal/mol; Ea = 93.5 ± 0.6 kcal/mol
  C.C=C/[SiH]=C(/C)CS   ΔE = 47.3 ± 0.6 kcal/mol; Ea = 95.3 ± 0.6 kcal/mol  (loss of methane)
  C[Si@H]1CCC[C@H]1CS   ΔE = -15.7 ± 0.6 kcal/mol; Ea = 97.3 ± 0.6 kcal/mol


From C=CC(=C)C#N.C[C@H]1C(N)[C@@H]1C
  C=C[C@H](C#N)CNC1[C@H](C)[C@H]1C   ΔE = -14.7 ± 0.8 kcal/mol; Ea = 38.5 ± 0.9 kcal/mol  (addition)
  C=CC(=C=N)CNC1[C@H](C)[C@H]1C   ΔE = 8.1 ± 0.8 kcal/mol; Ea = 42.4 ± 0.9 kcal/mol  (addition)
  C=C(C#N)CC[C@H](C)[C@@H](C)C=N   ΔE = -32.0 ± 0.8 kcal/mol; Ea = 49.5 ± 0.9 kcal/mol
  C=C[C@@](C)(C#N)NC1[C@H](C)[C@H]1C   ΔE = -16.5 ± 0.8 kcal/mol; Ea = 57.0 ± 0.9 kcal/mol  (addition)
  C=CC(=C=N)CC[C@@H]1[C@@H](C)[C@@H]1N   ΔE = 2.2 ± 0.8 kcal/mol; Ea = 82.5 ± 0.8 kcal/mol  (addition)


From C[C@H]1O[C@@H]1SC(=O)N=O
  CC(C=O)OC(=S)N=O   ΔE = -7.2 ± 2.1 kcal/mol; Ea = 34.8 ± 2.1 kcal/mol
  CC(C=S)OC(=O)N=O   ΔE = -12.5 ± 2.1 kcal/mol; Ea = 37.0 ± 2.1 kcal/mol
  C[C@H]1O[C@@H]1N=O.O=C=S   ΔE = -13.6 ± 2.1 kcal/mol; Ea = 43.5 ± 2.1 kcal/mol
  CC1OC1=S.O=C=NO   ΔE = 6.7 ± 2.1 kcal/mol; Ea = 45.1 ± 2.1 kcal/mol
  CCC(=O)SC(=O)N=O   ΔE = -24.5 ± 2.1 kcal/mol; Ea = 61.7 ± 2.1 kcal/mol
  C=CC(O)SC(=O)N=O   ΔE = -9.5 ± 2.1 kcal/mol; Ea = 64.4 ± 2.1 kcal/mol


From CC(C)(O)/C=C/CS
  C=CC(C)(C)O.C=S   ΔE = 28.8 ± 0.6 kcal/mol; Ea = 57.1 ± 2.1 kcal/mol
  CC(C)(O)C/C=C\S   ΔE = -1.1 ± 0.6 kcal/mol; Ea = 58.3 ± 0.6 kcal/mol
  CC(C)(O)C1CCS1   ΔE = -5.2 ± 0.6 kcal/mol; Ea = 58.5 ± 2.1 kcal/mol
  C=C(C)/C=C/CS.O   ΔE = 10.9 ± 0.6 kcal/mol; Ea = 69.2 ± 0.6 kcal/mol  (loss of water)
  CC(C)=C=CCS.O   ΔE = 25.0 ± 0.6 kcal/mol; Ea = 77.0 ± 0.6 kcal/mol  (loss of water)
  CC(C)=C/C=C\S.O   ΔE = 9.2 ± 0.6 kcal/mol; Ea = 83.2 ± 0.6 kcal/mol  (loss of water)
  C=CCS.CC(C)=O   ΔE = 11.6 ± 0.6 kcal/mol; Ea = 85.6 ± 0.6 kcal/mol  (loss of acetone)
  C.CC(=O)/C=C/CS   ΔE = 6.8 ± 0.6 kcal/mol; Ea = 90.8 ± 0.6 kcal/mol  (loss of methane)


From C/C(N)=C/CS.C1=C2NCCC12
  CC(=N)[C@H](CS)[C@H]1[C@@H]2CCN[C@@H]21   ΔE = -65.1 ± 0.8 kcal/mol; Ea = 14.6 ± 0.9 kcal/mol  (addition)
  C[C@](N)(/C=C/S)[C@@H]1[C@H]2CCN[C@H]21   ΔE = -60.9 ± 0.8 kcal/mol; Ea = 20.9 ± 0.8 kcal/mol  (addition)


From CCN(S)N(CN)C(C)(N)Cl
  CCN(S)N(CN)C(C)=[NH2+].[Cl-]   ΔE = -9.5 ± 0.8 kcal/mol; Ea = 8.6 ± 0.8 kcal/mol  (dissociation)


From O=NC(=O)Cl.[SiH3]CC1CN1
  O/N=C(/Cl)O[SiH2]CC1CN1   ΔE = -61.5 ± 0.7 kcal/mol; Ea = 25.0 ± 0.7 kcal/mol  (addition)
  O/C(Cl)=N\O[SiH2]CC1CN1   ΔE = -67.5 ± 0.7 kcal/mol; Ea = 29.3 ± 0.7 kcal/mol  (addition)
  O/C(Cl)=N\O[C@H]([SiH3])[C@H]1CN1   ΔE = -24.1 ± 0.7 kcal/mol; Ea = 30.9 ± 2.1 kcal/mol  (addition)
  O=C(Cl)N(O)CN/C=C\[SiH3]   ΔE = -53.6 ± 0.7 kcal/mol; Ea = 31.9 ± 0.7 kcal/mol
  O=N[C@H](Cl)O[SiH2]C[C@@H]1CN1   ΔE = -42.2 ± 0.7 kcal/mol; Ea = 35.5 ± 0.7 kcal/mol  (addition)


From C/C=C(\F)C(=O)C(N)=O
  C/C=C(\F)C1(O)OC1=N   ΔE = 44.8 ± 0.6 kcal/mol; Ea = 49.5 ± 0.6 kcal/mol
  C/C=C(\F)C(=O)C(=N)O   ΔE = 15.0 ± 0.6 kcal/mol; Ea = 49.6 ± 0.6 kcal/mol  ([1,3] hydrogen shift)
  CC1OC(=N)C(O)=C1F   ΔE = 10.6 ± 0.6 kcal/mol; Ea = 54.6 ± 0.6 kcal/mol
  CCC(F)=C=O.N=C=O   ΔE = 34.0 ± 0.6 kcal/mol; Ea = 79.2 ± 0.6 kcal/mol  (loss of isocyanic acid)


From C=C1CN1C#N.C[C@]1(F)C[C@@H]1N
  C=C(CCC(C)(F)C=N)N=C=N   ΔE = -61.8 ± 0.8 kcal/mol; Ea = 31.5 ± 0.9 kcal/mol


From O[C@]1(Cl)[C@H]2NN21
  N=C/N=C(/O)Cl   ΔE = -65.4 ± 0.5 kcal/mol; Ea = 22.6 ± 0.4 kcal/mol
  C#N.N=C(O)Cl   ΔE = -57.6 ± 0.5 kcal/mol; Ea = 53.2 ± 0.4 kcal/mol  (loss of hydrogen cyanide)
  ClC1=CN=N1.O   ΔE = 25.7 ± 0.5 kcal/mol; Ea = 63.0 ± 0.4 kcal/mol  (loss of water)
  C#N.N#CCl.O   ΔE = -38.1 ± 0.5 kcal/mol; Ea = 78.8 ± 0.4 kcal/mol